Easiest reactions found, calculated (gas phase, no zero-point energy; products apart; from a machine-learned potential)

reaction, reaction energy, barrier (kcal/mol)
CC1CCN=C(O)S1>>CC1CCNC(=O)S1  -11 ± 1  33 ± 1
CC1CCN=C(O)S1>>CC(S)CCN=C=O  2 ± 1  53 ± 1
CC1CCN=C(O)S1>>C=CC.C=NC(O)=S  43 ± 1  53 ± 1
CC1CCN=C(O)S1>>C=CCCNC(O)=S  8 ± 1  61 ± 1
CC1CCN=C(O)S1>>C/C=C\C/N=C(/O)S  23 ± 1  76 ± 2
CC1CCN=C(O)S1>>C/C=C/CNC(O)=S  7 ± 1  78 ± 1
C=C[C@H](Cl)[C@H](Cl)OC>>C=C/C(Cl)=C/OC.Cl  15 ± 1  43 ± 1
C=C[C@H](Cl)[C@H](Cl)OC>>C=C/C=C(\Cl)OC.Cl  13 ± 1  59 ± 1
C=C[C@H](Cl)[C@H](Cl)OC>>CO[C@H]1C[C@H](Cl)[C@@H]1Cl  3 ± 1  69 ± 1
C=C[C@H](Cl)[C@H](Cl)OC>>C=CC(OC)C(Cl)Cl  6 ± 1  75 ± 1
C=C[C@H](Cl)[C@H](Cl)OC>>CC/C=C\Cl.O=CCl  0 ± 1  90 ± 1